[R]CN=C=O with bromide (substitution at carbon): computed barriers against R (gas phase, electronic energies; relative to the pair in contact; products in contact; lowest routes found; from a machine-learned potential)

R = trifluoromethoxy: O=C=NCOC(F)(F)F.[Br-] → FC(F)(F)OCBr.N#C[O-]

| R | barrier (kJ/mol) | reaction energy (kJ/mol) |
|---|---|---|
| methoxy | 107 ± 2 | 68 ± 2 |
| 2-hydroxyethyl | 111 ± 2 | 32 ± 3 |
| H | 116 ± 1 | 73 ± 2 |
| isopropenyl | 116 ± 2 | 69 ± 3 |
| trimethylsilyl | 120 ± 3 | 66 ± 3 |
| 2-furyl | 125 ± 3 | 67 ± 4 |
| 4-methylphenyl | 127 ± 4 | 71 ± 4 |
| ethynyl | 129 ± 2 | 77 ± 2 |
| formyl | 132 ± 2 | 92 ± 3 |
| methyl | 134 ± 2 | 73 ± 2 |
| carboxymethyl | 136 ± 3 | 72 ± 3 |
| propargyl | 144 ± 2 | 77 ± 3 |
| cyclopropyl | 146 ± 2 | 84 ± 3 |
| chloromethyl | 148 ± 2 | 79 ± 3 |
| fluoromethyl | 148 ± 2 | 77 ± 2 |
| fluoro | 150 ± 2 | 97 ± 2 |
| trifluoromethoxy | 150 ± 3 | 93 ± 3 |
| 2-oxopropyl | 152 ± 3 | 78 ± 3 |